Isomers by computed energy, kJ/mol (gas phase, electronic energies; best shapes found; machine-learned potential, ±3 kJ/mol)

C[C@H]1C(=C=S)C=C[C@H]1Cl  0
C[C@@H]1C=C[C@H](Cl)C1=C=S  12
C/C=C(\Cl)CC=C=C=S  121
C=CC(Cl)/C=C\C#CS  145
CC1C(=S)/C1=C/C=C/Cl  159

---

CCC(=C=C=O)CC(C)C  0
CC(C)CC1(C#CO)CC1  113
CCC1=C([C]O)C(C)(C)C1  180

---

CC(=N)C(O)(C=O)CN  0
CC1=NOCC1(O)CN  105
C=C1NOCC1(O)CN  182
C[C@]12NOC[C@@]1(CN)O2  210

---

N#CN1CCCC1C=N  0
N#CN1C[C@H]2C[C@@H]1[C@@H]2N  74
N=C=NCC1CC=C1N  87
N#CN1CC=CC1[CH-][NH3+]  253
N#CN1C=CC([CH-][NH3+])C1  288